Computed reactant, transition state and product (electronic energies, gas phase; machine-learned potential, ±0.8 kcal/mol)

C=C(ON)C(=C)C(C)S → C=C1[C@H](C)S[C@@]1(C)ON

Start (Å)
C -1.617 1.221 1.182
C -0.901 0.188 0.735
O -1.356 -1.101 0.588
N -2.746 -1.234 0.916
C 0.508 0.270 0.285
C 1.408 0.932 1.020
C 0.832 -0.417 -1.015
C 2.311 -0.479 -1.352
S 0.013 0.437 -2.416
H -1.154 2.194 1.198
H -2.635 1.102 1.511
H -2.753 -2.057 1.507
H -3.165 -1.518 0.037
H 1.124 1.383 1.958
H 2.433 1.039 0.699
H 0.427 -1.427 -0.979
H 2.853 -1.011 -0.571
H 2.459 -1.004 -2.294
H 2.734 0.520 -1.454
H -1.183 0.589 -1.836

Saddle point (Å), 40.5 kcal/mol above the start
C -1.537 1.291 0.620
C -0.805 0.076 0.840
O -1.337 -1.099 0.926
N -2.739 -1.112 0.553
C 0.615 0.060 0.520
C 1.544 0.679 1.250
C 0.777 -0.598 -0.862
C 2.171 -0.379 -1.422
S -0.543 -0.099 -2.026
H -0.980 2.155 0.969
H -2.586 1.267 0.886
H -2.964 -2.086 0.731
H -2.641 -1.016 -0.471
H 1.301 1.131 2.202
H 2.569 0.723 0.919
H 0.616 -1.663 -0.664
H 2.942 -0.782 -0.761
H 2.243 -0.876 -2.385
H 2.354 0.683 -1.579
H -1.407 1.266 -0.529

Product (Å), -5.1 kcal/mol from the start
C -1.487 1.396 0.561
C -0.824 0.087 0.219
O -1.391 -1.004 0.918
N -2.759 -1.162 0.503
C 0.675 -0.024 0.366
C 1.463 0.546 1.270
C 1.018 -0.744 -0.913
C 2.219 -0.250 -1.684
S -0.641 -0.284 -1.593
H -1.415 1.565 1.635
H -2.538 1.364 0.284
H -3.209 -1.487 1.352
H -2.732 -1.957 -0.129
H 1.049 1.118 2.089
H 2.539 0.456 1.210
H 1.054 -1.825 -0.775
H 3.136 -0.492 -1.147
H 2.270 -0.721 -2.665
H 2.165 0.830 -1.817
H -0.998 2.212 0.036

Bond lengths, start to saddle to product (Å; atoms in order): S9-H20 1.34, 2.20, 3.00; C1-H20 3.11, 1.16, 1.09; C2-S9 3.29, 2.88, 1.86


Nc1nc(=O)[nH]cc1-c1ccccc1 → N=c1[nH]c(=O)[nH]cc1-c1ccccc1 ([1,3] hydrogen shift)

Start (Å)
N 0.173 1.755 -1.725
C -0.806 1.542 -0.812
N -1.813 2.379 -0.827
C -2.839 2.244 0.072
O -3.799 2.982 0.146
N -2.752 1.151 0.954
C -1.711 0.291 0.973
C -0.674 0.434 0.110
C 0.470 -0.499 0.117
C 1.787 -0.029 0.185
C 2.854 -0.918 0.220
C 2.626 -2.289 0.199
C 1.323 -2.768 0.136
C 0.254 -1.880 0.088
H -0.039 2.429 -2.439
H 0.821 1.019 -1.937
H -3.513 1.065 1.606
H -1.740 -0.498 1.711
H 1.969 1.036 0.227
H 3.864 -0.538 0.274
H 3.458 -2.979 0.227
H 1.135 -3.833 0.113
H -0.758 -2.254 0.015

Saddle point (Å), 43.0 kcal/mol above the start
N 0.178 1.966 -1.750
C -0.622 1.508 -0.820
N -1.661 2.388 -0.845
C -2.764 2.301 -0.062
O -3.714 3.052 -0.044
N -2.729 1.181 0.800
C -1.708 0.290 0.861
C -0.603 0.386 0.074
C 0.506 -0.583 0.126
C 1.833 -0.145 0.109
C 2.879 -1.056 0.175
C 2.615 -2.419 0.265
C 1.299 -2.865 0.282
C 0.252 -1.954 0.206
H -0.849 2.846 -1.802
H 1.031 1.502 -2.015
H -3.526 1.093 1.407
H -1.816 -0.504 1.587
H 2.044 0.916 0.070
H 3.900 -0.701 0.168
H 3.430 -3.127 0.316
H 1.086 -3.922 0.340
H -0.770 -2.308 0.185

Product (Å), 0.9 kcal/mol from the start
N 0.262 1.719 -1.924
C -0.577 1.492 -0.989
N -1.660 2.367 -0.886
C -2.743 2.277 -0.050
O -3.670 3.056 -0.060
N -2.679 1.206 0.817
C -1.622 0.326 0.851
C -0.575 0.416 0.008
C 0.539 -0.552 0.080
C 1.864 -0.112 0.167
C 2.904 -1.025 0.277
C 2.637 -2.391 0.304
C 1.324 -2.839 0.213
C 0.284 -1.924 0.094
H -1.692 3.113 -1.563
H 0.997 1.020 -1.914
H -3.441 1.129 1.464
H -1.676 -0.441 1.610
H 2.074 0.949 0.169
H 3.921 -0.671 0.352
H 3.447 -3.100 0.391
H 1.110 -3.897 0.224
H -0.736 -2.274 -0.002

Bond lengths, start to saddle to product (Å; atoms in order): N1-H15 1.00, 1.35, 2.43; N3-H15 2.40, 1.34, 1.01